Isomers, calculated energies in kcal/mol (gas phase, no zero-point energy; best shapes found; machine-learned potential, ±0.6 kcal/mol)

CC1(OCS)CCCO1  0.0
C=CCC(C)(O)OCS  8.8
C/C(=C/CCO)OCS  18.4

---

OC(Cl)/C(=C/C=S)CS  0.0
OC(Cl)/C(=C\C=S)CS  0.3
OC(Cl)C(=C=CS)CS  15.7

---

C=C1C=N[C@]23CC[C@]12C3  0.0
C=C1CN=C2CC2C1=C  8.4
C=C1CN[C@]23C=C[C@]12C3  24.0
C=C=C1C[C@]2(N=C)C[C@H]12  25.3
C=C1CN=C2CC=C1C2  28.0
CC1=C2C=CC(=NC1)C2  42.5

---

CC(=N)C(C)CO  0.0
C[C@H]1COC[C@@H]1N  4.4
C[C@H]1COC[C@H]1N  4.7
C=C(N)C(C)CO  6.1
C=C([NH3+])[C-](C)CO  63.9